Addition, calculated (gas phase, electronic energies; relative to separate molecules; closed-shell steps only; ±4 kJ/mol)

reaction energy in kJ/mol
CC(=O)C(S)Cl.CC1NC1=C=O>>C[C@@H]1N=C1C(=O)[C@@](C)(O)[C@@H](S)Cl  -110
BN(C)CC#N.NC#CS>>BN(C)C/C=N/C(N)=C=S  -66
CC(=O)C(S)Cl.CC1NC1=C=O>>C[C@@H]1N=C1C(=O)O[C@@H](C)[C@@H](S)Cl  -136
C=C(F)NCO.NC1=C(CS)C1>>C[C@@](F)(NCO)[C@@]1(CS)C=C1N  -124
C/C(CN)=N/N.CC/C=C/CO>>CCC(CCO)C/C(CN)=N/N  -84
CC(C)(C)C.CCSC(C)=O>>CCSC(C)OCC(C)(C)C  41